Calculated relative energies of isomers, kcal/mol (gas phase, electronic energies; best shapes found)

| isomer | energy |
|---|---|
| C=C1[SiH2]NCN=C1C | 0.0 |
| C=C1NCN[SiH2]C1=C | 5.5 ± 0.6 |
| C=N[SiH2]C(=C)C(C)=N | 12.1 ± 0.6 |
| C=NC(=C)C(=C)[SiH2]N | 12.7 ± 0.6 |
| C=N[SiH2]C(=C)C(=C)N | 17.6 ± 0.6 |
| C=C1N2CN[SiH2]C12C | 26.3 ± 0.6 |

---

| isomer | energy |
|---|---|
| C=NC/C=C(/C)C(N)=S | 0.0 |
| C=NC/C=C(\C)C(N)=S | 3.1 ± 0.6 |
| C=NCC1SC(N)=C1C | 15.2 ± 0.6 |
| C=NCC1(N)SC=C1C | 20.0 ± 0.6 |
| C=NCC([S-])C(C)=C=[NH2+] | 62.5 ± 0.6 |

---

| isomer | energy |
|---|---|
| C[C@H]1C(=S)O[C@@]2(C)C[C@@H]12 | 0.0 |
| C[C@@H]1[C@H]2OC(=S)[C@H](C)[C@@H]12 | 3.4 ± 0.6 |
| CC1=C[C@H]1[C@@H](C)C(=O)S | 28.7 ± 0.6 |

---

| isomer | energy |
|---|---|
| CC(=O)OC(=[NH2+])C[SiH3] | 0.0 |
| CC(=O)[NH2+]C(=O)C[SiH3] | 24.3 ± 0.6 |
| CC(=[OH+])OC(=N)C[SiH3] | 28.9 ± 0.6 |

---

| isomer | energy |
|---|---|
| NC1OC(=C\CF)/C(=C\F)O1 | 0.0 |
| N=CO/C(=C\CF)C(=O)CF | 0.7 ± 0.8 |
| N=COC(/C=C/F)=C(\O)CF | 4.9 ± 0.8 |
| [O-]/C(CF)=C1\OC=[NH+]C1CF | 21.4 ± 0.8 |

---

| isomer | energy |
|---|---|
| CC(=O)C(N)=C=O | 0.0 |
| NC1=C(O)CC1=O | 6.9 ± 0.5 |
| C=C(O)C(N)=C=O | 16.7 ± 0.5 |
| [NH3+]C1=C([O-])CC1=O | 25.6 ± 0.5 |

---

| isomer | energy |
|---|---|
| Cl[C@H]1CCN[C@H]1Br | 0.0 |
| ClC1(Br)CCNC1 | 5.7 ± 0.5 |
| Cl[C@H]1CNC[C@H]1Br | 6.0 ± 0.5 |
| C=NCCC(Cl)Br | 18.2 ± 0.5 |

---

| isomer | energy |
|---|---|
| CCN(C(=N)Cl)C(C)O | 0.0 |
| CCN(O)C(C)C(=N)Cl | 36.7 ± 0.6 |
| CC[NH+]([O-])C(C)C(=N)Cl | 52.4 ± 0.6 |

---

| isomer | energy |
|---|---|
| O=C=CC1=C(C=O)CO1 | 0.0 |
| O=C=C=C=C(C=O)CO | 9.3 ± 0.4 |
| O=c1c#cc(CO)co1 | 26.0 ± 0.4 |

---

| isomer | energy |
|---|---|
| O=c1[nH]c(F)co1 | 0.0 |
| O=C=NC(F)C=O | 3.9 ± 0.5 |
| Oc1nc(F)co1 | 5.1 ± 0.5 |
| O=C/N=C(/F)C=O | 17.7 ± 0.5 |
| O=CC1(F)NC1=O | 38.3 ± 0.5 |